[1,4] hydrogen shift, calculated (gas phase, no zero-point energy; closed-shell steps only; ±0.03 eV)

reaction energy, barrier in eV
COC(=C=CO)N(O)[SiH2]C → CO[C-](/C=C\O)/[N+](O)=[SiH]/C: +0.70, 1.42
C[C@H]1CC(N(C)N)=C[C@@H]1N → C[C@H]1C/C(=[N+](/C)[NH-])C[C@@H]1N: +0.51, 3.27
C#CN(P)P/C=C\Br → C=[C-][N+](=P)P/C=C\Br: +0.85, 2.07
CCN(O)C(C)=C=N → CC/[N+]([O-])=C(\C)C=N: -0.79, 1.34
C=C(C=O)CC=N → C/C(=C/[O-])CC#[NH+]: +1.89, 2.68
C=C(Cl)N(C)CC(C)=O → C/C([O-])=C\[N+](C)=C(/C)Cl: +0.90, 1.95